[1,3] hydrogen shift, calculated barrier and reaction energy (gas phase, no zero-point energy; closed-shell steps only)

barrier, reaction energy in kcal/mol
C#CCSC(=O)CC(C)=O → C#CCSC(=O)/C=C(\C)O: 61.0 ± 0.7, 5.3 ± 0.7
CSC(=O)CC#N → CS/C(O)=C/C#N: 64.0 ± 0.5, 11.9 ± 0.5
CP(C)CSC(=O)CBr → CP(C)CS/C(O)=C\Br: 68.4 ± 0.6, 18.5 ± 0.6
O=C(CCl)SCC(F)(F)F → O/C(=C/Cl)SCC(F)(F)F: 69.4 ± 0.7, 19.0 ± 0.7
CSC(=O)CC1CO1 → CS/C(O)=C\C1CO1: 69.7 ± 0.6, 19.1 ± 0.6
COP(=O)(OC)OCC(C)=O → C=C(O)COP(=O)(OC)OC: 71.1 ± 0.8, 12.2 ± 0.8
CC1(N)CC(=N)CS1 → CC1(N)CC(N)=CS1: 71.7 ± 0.6, 1.2 ± 0.6
CC(=O)SCS → C=C(O)SCS: 72.4 ± 0.4, 21.4 ± 0.4
O=C(Cc1ccco1)SCOC(F)(F)F → O/C(=C\c1ccco1)SCOC(F)(F)F: 73.8 ± 1.1, 12.6 ± 1.1
CC(=O)SCB(O)O → C=C(O)SCB(O)O: 76.2 ± 0.6, 24.2 ± 0.6